Lowest calculated barriers found (gas phase, no zero-point energy; products apart; ±0.6 kcal/mol)

reaction, reaction energy, barrier (kcal/mol)
C=CNCOC#CC=N -> C=CN=C.N=CC=C=O | -15 | 15